Computed reactions and their energies (gas phase, no zero-point energy; from a machine-learned potential, ±0.4 kcal/mol)

Reactions of C[BH2-]/[O+]=C\C=O

| product | reaction energy (kcal/mol) |
|---|---|
| CBOCC=O | -53.2 |
| CBO/C=C\O | -48.6 |